Easiest reactions found, calculated (gas phase, electronic energies; products apart; closed-shell steps only; from a machine-learned potential)

reaction, barrier, reaction energy (kJ/mol)
N[C@@H](O)[C@@H]1CO1 -> N.O=CC1CO1 | 180 ± 2 | 57 ± 2
N[C@@H](O)[C@@H]1CO1 -> NC(C=O)CO | 217 ± 2 | -69 ± 2
N[C@@H](O)[C@@H]1CO1 -> N=CC1CO1.O | 245 ± 2 | 63 ± 2
N[C@@H](O)[C@@H]1CO1 -> OC[C@@H]1N[C@H]1O | 261 ± 2 | 13 ± 2
N[C@@H](O)[C@@H]1CO1 -> NC(O)CC=O | 272 ± 9 | -96 ± 2
N[C@@H](O)[C@@H]1CO1 -> N/C=C1/CO1.O | 284 ± 2 | 114 ± 2
N[C@@H](O)[C@@H]1CO1 -> N/C(O)=C/CO | 305 ± 2 | -73 ± 2
C=C(C)[C@@H]1C[C@H](C)O1 -> C=CC(=C)C.CC=O | 236 ± 8 | 21 ± 1
C=C(C)[C@@H]1C[C@H](C)O1 -> C=C(C)C=O.C=CC | 252 ± 1 | 24 ± 1
C=C(C)[C@@H]1C[C@H](C)O1 -> C=CCC(O)C(=C)C | 264 ± 1 | -19 ± 1
N=C(N)Cc1ccc(Cl)cc1 -> N.N#CCc1ccc(Cl)cc1 | 276 ± 3 | 44 ± 3
N=C(N)Cc1ccc(Cl)cc1 -> C=C1C=CC(Cl)=CC1.N=C=N | 337 ± 3 | 226 ± 3
N=C(N)Cc1ccc(Cl)cc1 -> NC1=NC2CC(Cl)=CC=C2C1 | 353 ± 3 | 76 ± 3
N=C(N)Cc1ccc(Cl)cc1 -> Cc1ccc(Cl)cc1.N=C=N | 404 ± 3 | 92 ± 3
N=C(N)Cc1ccc(Cl)cc1 -> N=C1CC2=CC=C(Cl)CC2N1 | 405 ± 9 | 87 ± 3